Computed reactions and their energies (gas phase, no zero-point energy; relative to separate molecules; products apart, ions in contact; closed-shell steps only; machine-learned potential)

# N[C@@H](O)[C@@H]1CO1.S=C=C1C=NC1

| product | reaction energy (kcal/mol) |
|---|---|
| O[C@H]([NH2+]/C=N\CC#C[S-])[C@@H]1CO1 | 0.3 ± 0.9 |


# C/C=C(/SC)SCC

| product | reaction energy (kcal/mol) |
|---|---|
| C=C.CCC(=S)SC | 15.8 ± 0.6 |
| CCSC(=S)C(C)C | -12.0 ± 0.6 |
| C/C=C(\S)SC.C=C | 26.9 ± 0.6 |
| C/C=C\SCC.C=S | 29.4 ± 0.6 |


# CCN1C(C)=C[C@@H](O)[C@H]1C

| product | reaction energy (kcal/mol) |
|---|---|
| C=C.CC1=C[C@@H](O)[C@@H](C)N1 | 25.2 ± 0.7 |
| CC/N=C(C)/C=C(/O)CC | 6.6 ± 0.7 |
| C/C=C(\O)C/C(C)=N/CC | 8.9 ± 0.7 |
| CCN1[C@H](C)[C@@H]2O[C@@H]2[C@H]1C | 19.4 ± 0.7 |


# NC(=O)C1=C=CCOC1O

| product | reaction energy (kcal/mol) |
|---|---|
| C=CC#CC(N)=O.O=CO | -13.4 ± 0.7 |
| C#C/C(=C\O)C(N)=O.C=O | 1.7 ± 0.7 |
| NC(=O)C#CCCOC=O | -28.9 ± 0.7 |
| NC(=O)C1(C=O)C=CCO1 | -39.2 ± 0.7 |
| O=C1N[C@@]12C=CCO[C@@H]2O | -5.2 ± 0.7 |
| N=C(O)C1=C=CCOC1O | 12.9 ± 0.7 |


# NC1=C(Br)SC(=O)CC1Cl

| product | reaction energy (kcal/mol) |
|---|---|
| N/C(=C/CC(=O)Cl)C(=S)Br | 16.1 ± 0.7 |
| NC1=C(Br)SC(O)=CC1Cl | 13.3 ± 0.7 |
| N/C(C(=S)Br)=C(\Cl)CC=O | 25.7 ± 0.7 |
| N=C1[C@@H](Cl)C[C@]2(O)S[C@]12Br | 14.4 ± 0.7 |
| C=C=O.N/C(=C/Cl)C(=S)Br | 53.4 ± 0.7 |
| N[C@@H](C(=S)Br)[C@@H](Cl)C=C=O | 30.4 ± 0.7 |
| NC1=C(Cl)C[C@@]2(O)S[C@@]12Br | 13.5 ± 0.7 |
| C=C1OC(Br)(/C(N)=C/Cl)S1 | 38.9 ± 0.7 |


# CC(=N)CCl.O=c1cc[nH]o1

| product | reaction energy (kcal/mol) |
|---|---|
| CC(=[NH2+])CCl.[O-]c1ccno1 | 7.8 ± 0.8 |
| C/C(CCl)=N\C(=O)/C=C\NO | -0.8 ± 0.8 |
| C/C(=C\Cl)NC1CC(=O)ON1 | -7.6 ± 0.8 |
| CC(N)(CCl)OC1=C=CNO1 | 38.3 ± 0.8 |
| C=C(CCl)NC1CC(=O)ON1 | -9.7 ± 0.8 |
| C[C@@H](CCl)N[C@@H]1C=NOC1=O | -11.9 ± 0.8 |
| C/C(=C/Cl)NC1(O)C=CNO1 | 8.1 ± 0.8 |
| C=C(CCl)NC1(O)C=CNO1 | 12.1 ± 0.8 |


# C/C=C/C(CC)CO

| product | reaction energy (kcal/mol) |
|---|---|
| C=O.CC/C=C\CC | 21.6 ± 0.3 |
| C=C.CC/C=C/CO | 27.8 ± 0.3 |
| CC[C@@H]1CO[C@H]1CC | 7.6 ± 0.3 |
| CC[C@@H]1CO[C@H](C)C1 | -10.2 ± 0.3 |
| CC[C@@H]1CO[C@@H]1CC | 9.0 ± 0.3 |
| C/C=C/CCC.C=O | 20.1 ± 0.3 |
| C[C@@H]1CC[C@@H](CO)C1 | -13.7 ± 0.3 |


# C1CC12CON2.C=C1C=C(S)O1

| product | reaction energy (kcal/mol) |
|---|---|
| SC1=C[C@@]2(CC[C@@]3(CON3)C2)O1 | -55.7 ± 0.8 |


# C=C1C[C@@H](S)CO[C@]1(O)OC

| product | reaction energy (kcal/mol) |
|---|---|
| C=C(CC(S)CO)C(=O)OC | -6.9 ± 0.8 |
| C=C1CC(S)COC1=O.CO | 5.5 ± 0.8 |
| CO[C@@]1(O)OC[C@H]2C[C@]1(C)S2 | -1.9 ± 0.8 |
| CO[C@@]12OC[C@H](S)C[C@]1(C)O2 | 10.1 ± 0.8 |
| C=C(S)CC(=C)C(O)(O)OC | 9.9 ± 0.8 |
| C=C(CC=S)C(O)(OC)OC | 22.5 ± 0.8 |


# CBCC(=S)CC

| product | reaction energy (kcal/mol) |
|---|---|
| CB/C=C(\S)CC | -1.4 ± 0.5 |
| C.S=C1CBCC1 | 7.3 ± 0.5 |
| CBC/C(S)=C\C | 5.0 ± 0.5 |
| CBCC1(S)CC1 | 13.2 ± 0.5 |


# C/C(O)=[NH+]/C1CO1

| product | reaction energy (kcal/mol) |
|---|---|
| CC(=O)/[NH+]=C\CO | -2.2 ± 0.5 |
| CC1=[NH+]C(O)CO1 | -25.4 ± 0.5 |
| C/C(O)=[NH+]/CC=O | -20.1 ± 0.5 |
| CC(=N)[OH+]CC=O | 22.5 ± 0.5 |


# NN1OCCCC1=S

| product | reaction energy (kcal/mol) |
|---|---|
| N=NC1(S)CCCO1 | -18.4 ± 0.6 |
| N/N=C(\S)CCC=O | -29.1 ± 0.6 |
| N=NC(=S)CCCO | -9.8 ± 0.6 |
| N/[N+]([O-])=C1/CCCS1 | -1.6 ± 0.6 |
| NN1OCCC=C1S | 10.8 ± 0.6 |
| NSC1=NOCCC1 | -11.1 ± 0.6 |
| NCCCC(=S)N=O | 11.3 ± 0.6 |